Lowest calculated barriers found (electronic energies, gas phase; products apart; from a machine-learned potential, ±2 kJ/mol)

C=CN(C)C(O)OC

| product | barrier (kJ/mol) | reaction energy (kJ/mol) | kind |
|---|---|---|---|
| C/C=N/C.COC=O | 129 | -15 |  |
| C=CN(C)C=O.CO | 151 | -7 | loss of methanol |
| C/C=N\C.COC=O | 194 | 0 |  |
| CC/C=N/C.O=CO | 325 | -54 | loss of formic acid |